Lowest calculated barriers found (gas phase, no zero-point energy; products apart; closed-shell steps only)

C[C@@H]1C[C@@H]1SSC=O
  CC1CC1=S.OC=S   energy change 36.8 ± 0.6 kcal/mol, activation energy 60.0 ± 0.6 kcal/mol
  CC/C=C\SSC=O   energy change -5.7 ± 0.6 kcal/mol, activation energy 64.9 ± 2.1 kcal/mol
NC1CN=C1C#CCl
  C=N/C(C#CCl)=C/N   energy change -12.8 ± 0.6 kcal/mol, activation energy 26.3 ± 0.6 kcal/mol
  C=N/C(C#CCl)=C\N   energy change -13.5 ± 0.6 kcal/mol, activation energy 41.9 ± 0.6 kcal/mol
  N=CCN=C=C=CCl   energy change -5.0 ± 0.6 kcal/mol, activation energy 47.8 ± 0.6 kcal/mol
  NC12CN1C2=C=CCl   energy change 21.1 ± 0.6 kcal/mol, activation energy 69.5 ± 0.6 kcal/mol
  NC1C=NC1=C=CCl   energy change -1.7 ± 0.6 kcal/mol, activation energy 75.3 ± 0.6 kcal/mol
  ClC#C[C@@]12NC[C@@H]1N2   energy change 20.5 ± 0.6 kcal/mol, activation energy 81.0 ± 0.6 kcal/mol
NC1=NC(N)(O)CN=C1
  N.NC1=NC(=O)CN=C1   energy change 4.2 ± 0.6 kcal/mol, activation energy 41.4 ± 0.6 kcal/mol
  N=C(N)/C=N\CC(N)=O   energy change -2.2 ± 0.6 kcal/mol, activation energy 45.1 ± 0.6 kcal/mol
  N=C1CN=CC(N)=N1.O   energy change 9.6 ± 0.6 kcal/mol, activation energy 46.3 ± 0.6 kcal/mol
  Nc1cncc(N)n1.O   energy change -12.2 ± 0.6 kcal/mol, activation energy 46.5 ± 0.7 kcal/mol
  N=C1C=NCC(N)(O)N1   energy change -0.1 ± 0.6 kcal/mol, activation energy 48.3 ± 0.6 kcal/mol
  NC1=CN=CC(N)(O)N1   energy change 5.2 ± 0.7 kcal/mol, activation energy 53.4 ± 0.6 kcal/mol
  N=C(N)/C=N\CC(=N)O   energy change 10.6 ± 0.6 kcal/mol, activation energy 61.2 ± 0.6 kcal/mol
C1=C2N=NSN2C1
  C=Cc1nnsn1   energy change -58.0 ± 0.5 kcal/mol, activation energy 8.6 ± 0.5 kcal/mol
  N#N.S=NC1=CC1   energy change -12.1 ± 2.1 kcal/mol, activation energy 32.1 ± 0.6 kcal/mol
  C1=CCN=[S+][N-]N=1   energy change 14.2 ± 0.5 kcal/mol, activation energy 32.6 ± 0.5 kcal/mol
  S=N/N=C1/C2CN12   energy change 34.0 ± 0.5 kcal/mol, activation energy 42.0 ± 2.1 kcal/mol
  [CH-]1CC2=[N+]1SN=N2   energy change 14.0 ± 0.5 kcal/mol, activation energy 47.2 ± 0.5 kcal/mol
  C1=CN2SNN=C12   energy change 12.7 ± 0.5 kcal/mol, activation energy 71.4 ± 0.5 kcal/mol